Computed barriers for different R in [R]CS(=O)(=O)Cl with ethanol (addition) (gas phase, no zero-point energy; relative to separate molecules; lowest routes found; ±3 kJ/mol)

R = dimethylphosphino: CCO.CP(C)CS(=O)(=O)Cl → CCOS(=O)(O)(Cl)CP(C)C

R,barrier / kJ/mol,reaction energy / kJ/mol
fluoro,172,129
dimethylphosphino,173,134
H,169,124
amino,157,118
hydroxymethyl,175,138
formyl,170,123
2-thienyl,199,162
methylthio,167,128
vinyl,165,129